Easiest reactions found, calculated (electronic energies, gas phase; products apart; closed-shell steps only; machine-learned potential)

product, barrier, reaction energy (kcal/mol)

C=C1O[C@@H](C)[C@@H](O)O1
CC(=O)OC(C)C=O	38.0 ± 0.3	-17.5 ± 0.3
C=C(O)OC(C)C=O	52.0 ± 0.3	10.2 ± 0.3
C=C(OC=O)OCC	92.8 ± 0.3	3.9 ± 0.3
C=NC1=C(O)C(F)CCC1
C/N=C1/CCCC(F)C1=O	37.4 ± 0.7	1.4 ± 0.7
C1=C2OCN=C2CCC1.F	45.0 ± 0.7	-1.9 ± 0.7
O[C@@]12CN=C1CCC[C@H]2F	54.5 ± 0.7	11.1 ± 0.7
CNC1=CCCC(F)C1=O	66.5 ± 0.7	-5.5 ± 0.7
CC(C)C1CCC(=O)N1
CC(C)C1CCC(O)=N1	51.4 ± 0.6	11.5 ± 0.6
CC(C)=CCCC(N)=O	87.1 ± 0.6	12.4 ± 0.6
CC(C)C(=N)CCC=O	88.9 ± 0.6	29.7 ± 0.6
CCC(N=C=O)C(C)C	101.6 ± 0.6	11.5 ± 0.6
CC(C)C(=O)CCC=N	106.7 ± 0.6	25.0 ± 0.6
CCC(=O)/N=C/C(C)C	110.8 ± 0.7	21.9 ± 0.6
CCC(=O)/N=C\C(C)C	111.3 ± 0.7	23.2 ± 0.6
CC/C=C(/O)OC
CCC=C=O.CO	43.6 ± 0.3	13.4 ± 0.3
CCCC(=O)OC	45.7 ± 0.3	-29.2 ± 0.3
CCC(C)C(=O)O	54.5 ± 2.0	-40.2 ± 0.3
CCC#COC.O	86.1 ± 0.3	38.5 ± 0.3
CC#CC1CCC(=O)N1
CC1=C=CCCC(=N)O1	65.2 ± 0.6	30.4 ± 0.6
CC#CC1CC=C(O)N1	78.2 ± 0.6	26.8 ± 0.6
CC#C/C=C\CC(N)=O	84.1 ± 2.1	7.8 ± 0.6
CC#CC(CC)N=C=O	102.2 ± 0.6	11.6 ± 0.6
CC#C/C=N/C(=O)CC	114.3 ± 0.7	22.3 ± 0.6
Cl[C@@]1(Br)[C@H]2C=C=NN21
ClC1(Br)C=C[C]N=N1	4.1 ± 2.1	-29.5 ± 2.2
N#C/C=C\N=C(\Cl)Br	5.0 ± 2.1	-108.4 ± 2.1
N#C/C=C\N=C(/Cl)Br	6.6 ± 2.1	-107.8 ± 2.1
C=CC(C[SiH3])C[SiH3]
[SiH3]CC1CC[SiH2]C1	57.7 ± 0.5	-24.4 ± 0.5
C/C=C/C[SiH3].C=[SiH2]	63.3 ± 0.5	38.4 ± 0.5
C[C@@H]1[SiH2]C[C@H]1C[SiH3]	67.7 ± 0.5	-7.9 ± 0.5
[H][H].[SiH3]CC1C=C[SiH2]C1	78.7 ± 0.5	9.3 ± 0.5
CC=C(C[SiH3])C[SiH3]	84.8 ± 0.5	-5.8 ± 0.5
C=C.[SiH3]/C=C/C[SiH3]	109.5 ± 0.5	22.2 ± 0.5
CC(C)=C(F)SC(Br)NO
Br.CC(C)=C(F)S/C=N/O	26.1 ± 0.7	9.4 ± 0.7
CC(C)=C(F)SC(O)NBr	45.3 ± 0.8	-15.2 ± 0.7
CC(C)=C(F)SC(=N)Br.O	62.7 ± 0.7	-28.2 ± 0.7
C=C=C(CC)/C(=C\C)CC
C=CC1(CC)C(C)=C1CC	50.0 ± 0.4	15.9 ± 0.4
C=C.CC#C/C(=C\C)CC	56.5 ± 0.4	21.9 ± 0.4
C/C=C1\C(CC)=CCC1C	107.9 ± 0.4	-30.6 ± 0.4
CO/C=C1/COC(F)=C1Cl
COC1C/C1=C(/Cl)C(=O)F	32.4 ± 0.7	1.8 ± 0.7
CC1(C=O)COC(F)=C1Cl	55.6 ± 2.1	-20.4 ± 0.7
CO/C=C1/[CH-][O+]=C(F)C1Cl	77.3 ± 0.7	37.4 ± 2.1
C=[O+][CH-]C1=C(Cl)C(F)OC1	88.7 ± 2.1	30.7 ± 0.7
C[C@@H]1C=C(S)[C@](C)(CN)N1C
C[C@@H]1CC(=S)[C@](C)(CN)N1C	56.2 ± 0.8	-1.0 ± 0.8
C[C@@H]1[C@H]2S[C@H]2[C@](C)(CN)N1C	60.6 ± 2.1	1.9 ± 0.8
C.Cc1cc(S)c(CN)n1C	81.2 ± 0.8	-3.5 ± 0.8
C=N.C[C@@H]1C=C(S)[C@@H](C)N1C	96.8 ± 0.8	27.7 ± 0.8
CN(S)/C(N)=N\N=C=S
C/N=C(N)/N=N\C(=S)S	45.1 ± 0.7	7.4 ± 0.6